Easiest reactions found, calculated (gas phase, no zero-point energy; reactants and products apart)

# O/C=C(\C=S)C/N=C/O
→ O=CNC/C(C=S)=C/O: reaction energy -12.2 ± 0.6 kcal/mol; activation energy 41.9 ± 0.6 kcal/mol
→ O=CC(C=S)C/N=C/O: reaction energy 5.9 ± 0.6 kcal/mol; activation energy 65.3 ± 0.6 kcal/mol

* * *

# C=C1ONSC(=C)C1C=S
→ C=C1ON2SC(=C)[C@@H]1[C@H]2S: reaction energy -13.2 ± 0.7 kcal/mol; activation energy 31.1 ± 0.7 kcal/mol
→ C=C1ONSC2=C1CSC2: reaction energy -26.6 ± 0.7 kcal/mol; activation energy 47.7 ± 0.7 kcal/mol
→ C=C1SNOC2=C1CSC2: reaction energy -27.5 ± 0.7 kcal/mol; activation energy 48.6 ± 0.7 kcal/mol

* * *

# CNSC#CN(C)C
→ C=N.CN(C)C=C=S: reaction energy 4.8 ± 0.6 kcal/mol; activation energy 36.4 ± 0.6 kcal/mol

* * *

# S=C1NC=C=CO1
→ C#CC=O.N=C=S: reaction energy -4.4 ± 0.5 kcal/mol; activation energy 34.6 ± 0.5 kcal/mol
→ SC1=NC=C=CO1: reaction energy 8.0 ± 0.5 kcal/mol; activation energy 35.2 ± 0.5 kcal/mol
→ S=c1nccco1: reaction energy -41.9 ± 0.5 kcal/mol; activation energy 82.6 ± 0.5 kcal/mol

* * *

# S=C[C@@H]1C[C@H]2C[C@@H]1N2
→ S/C=C\CC1CC=N1: reaction energy 5.1 ± 0.6 kcal/mol; activation energy 20.1 ± 0.6 kcal/mol
→ S/C=C1/C[C@H]2C[C@@H]1N2: reaction energy 1.8 ± 0.6 kcal/mol; activation energy 61.1 ± 0.6 kcal/mol
→ N[C@H]1CC=C[C@H]1C=S: reaction energy -14.8 ± 0.6 kcal/mol; activation energy 74.7 ± 0.6 kcal/mol

* * *

# C=C1[C@@H](O)[C@H]1OC
→ C=CC(C=O)OC: reaction energy -29.8 ± 0.3 kcal/mol; activation energy 48.9 ± 0.3 kcal/mol
→ C=O.CC1=CC1O: reaction energy 12.6 ± 0.3 kcal/mol; activation energy 53.0 ± 0.3 kcal/mol
→ C=C/C(=C/O)OC: reaction energy -30.1 ± 0.3 kcal/mol; activation energy 70.7 ± 0.3 kcal/mol

* * *

# CCC1(C)CCC(S)(S)C1
→ CCC1(C)CCC(=S)C1.S: reaction energy 13.5 ± 0.7 kcal/mol; activation energy 46.2 ± 0.7 kcal/mol
→ CCC1(C)C=C(S)CC1.S: reaction energy 16.3 ± 0.7 kcal/mol; activation energy 55.6 ± 0.7 kcal/mol
→ CCC(C)(C)CCC(=S)S: reaction energy 6.3 ± 0.7 kcal/mol; activation energy 72.9 ± 0.7 kcal/mol
→ CCC(C)(CC)CC(=S)S: reaction energy 7.2 ± 0.7 kcal/mol; activation energy 73.6 ± 0.7 kcal/mol
→ CCC1CCCC(S)(S)C1: reaction energy -5.0 ± 0.7 kcal/mol; activation energy 133.2 ± 2.1 kcal/mol

* * *

# C=NCO/C(C)=C(/C)Cl
→ C=NCC(C)(Cl)C(C)=O: reaction energy -22.5 ± 0.6 kcal/mol; activation energy 28.5 ± 0.6 kcal/mol
→ C[C@@H](Cl)[C@@]1(C)C=NCO1: reaction energy -27.6 ± 0.6 kcal/mol; activation energy 84.6 ± 0.6 kcal/mol

* * *

# C/C(O)=C/C(O)O
→ CC(=O)/C=C/O.O: reaction energy 7.9 ± 0.3 kcal/mol; activation energy 29.0 ± 0.3 kcal/mol
→ C/C(O)=C/C=O.O: reaction energy -0.2 ± 0.3 kcal/mol; activation energy 50.1 ± 0.3 kcal/mol
→ C/C(O)=C/C(=O)O.[H][H]: reaction energy -0.9 ± 0.3 kcal/mol; activation energy 55.6 ± 0.3 kcal/mol
→ CC(=O)CC(O)O: reaction energy -9.3 ± 0.3 kcal/mol; activation energy 63.8 ± 0.3 kcal/mol
→ CC(O)=C=CO.O: reaction energy 35.9 ± 0.3 kcal/mol; activation energy 80.5 ± 0.3 kcal/mol

* * *

# C[C@@H]1C[C@H]1C.NC1CBCS1
→ CC[C@H](C)CB1CS[C@H](N)C1: reaction energy -38.6 ± 0.8 kcal/mol; activation energy 35.8 ± 0.8 kcal/mol
→ CCCC(C)[B-]12CC(N)[S+]1C2: reaction energy -34.0 ± 0.8 kcal/mol; activation energy 40.7 ± 0.8 kcal/mol
→ CC(C)[C@H](C)N[C@H]1CBCS1: reaction energy -24.6 ± 0.8 kcal/mol; activation energy 83.3 ± 2.1 kcal/mol

* * *

# C[C@@H]1CCC2=CO[C@]1(S)O2
→ CC1CC/C(=C/[O-])OC1=[SH+]: reaction energy 3.3 ± 0.8 kcal/mol; activation energy 19.6 ± 0.7 kcal/mol
→ C[C@@H]1CCC(=O)[C@@H]2O[C@@]12S: reaction energy 8.7 ± 0.7 kcal/mol; activation energy 36.9 ± 0.7 kcal/mol
→ CCCCc1coc(=S)o1: reaction energy -36.7 ± 0.7 kcal/mol; activation energy 66.1 ± 0.7 kcal/mol

* * *

# CC[C@@](CN)(CF)N[C@H](O)Br
→ Br.CCC(CN)(CF)NC=O: reaction energy -2.0 ± 0.8 kcal/mol; activation energy 37.0 ± 0.8 kcal/mol
→ CCC(CN)(CF)/N=C/Br.O: reaction energy 15.2 ± 0.8 kcal/mol; activation energy 70.9 ± 0.8 kcal/mol